Computed reactions, easiest found (electronic energies, gas phase; products apart; ±0.4 kcal/mol)

**CB(O)C(C)=O**
  CB1OC1(C)O   reaction energy 29.3 kcal/mol   barrier 40.9 kcal/mol
  C=[B-](O)C(C)=[OH+]   reaction energy 38.0 kcal/mol   barrier 57.2 kcal/mol
  C=C(O)B(C)O   reaction energy 4.7 kcal/mol   barrier 66.7 kcal/mol
  C=C=O.CBO   reaction energy 32.5 kcal/mol   barrier 67.8 kcal/mol
  CC(=O)CBO   reaction energy 1.4 kcal/mol   barrier 69.5 kcal/mol